Lowest calculated barriers found (gas phase, electronic energies; products apart; ±0.6 kcal/mol)

# CC1(C)NCOC(F)N1

| product | barrier (kcal/mol) | reaction energy (kcal/mol) | kind |
|---|---|---|---|
| CC1(C)N=COCN1.F | 38.5 | +7.1 | loss of hydrogen fluoride |
| C=NC(C)(C)NC=O.F | 44.1 | +7.9 | loss of hydrogen fluoride |
| CC(C)=NCOC(N)F | 59.8 | +9.7 |  |
| CC(C)=NC(F)OCN | 63.9 | +12.4 |  |
| CC(C)(/N=C/F)NCO | 68.4 | +12.3 |  |
| C=C(C)NC(F)OCN | 83.0 | +11.8 |  |